[R]CC(=O)C=CO ([1,5] hydrogen shift): calculated barriers against R (gas phase, no zero-point energy; lowest routes found; from a machine-learned potential)

R = acetyl: CC(=O)CC(=O)/C=C\O → CC(=O)C/C(O)=C/C=O

R,barrier / kJ/mol,reaction energy / kJ/mol
tert-butyl,15 ± 2,+1 ± 2
vinyl,15 ± 1,+1 ± 1
ethynyl,16 ± 1,+2 ± 1
fluoromethyl,16 ± 2,+2 ± 2
H,16 ± 1,+1 ± 1
difluoromethyl,17 ± 3,+2 ± 3
chloro,17 ± 2,+3 ± 2
methoxy,17 ± 1,+3 ± 1
dimethylamino,17 ± 3,+3 ± 3
formyl,17 ± 1,+3 ± 1
cyano,17 ± 2,+3 ± 2
trifluoromethoxy,18 ± 3,+4 ± 3
chloromethyl,18 ± 2,+3 ± 2
fluoro,18 ± 2,+4 ± 2
oxiranyl,18 ± 2,+3 ± 2
isopropenyl,18 ± 2,+5 ± 2
dihydroxyboryl,18 ± 3,+8 ± 3
acetyl,18 ± 2,+5 ± 2
trifluoromethyl,18 ± 3,+4 ± 3
methylsulfonyl,18 ± 3,+5 ± 3
4-aminophenyl,18 ± 4,0 ± 4
4-methylphenyl,18 ± 2,+1 ± 2
cyclopropyl,18 ± 2,+1 ± 2
trimethylsilyl,19 ± 3,-6 ± 3
phenyl,19 ± 2,+1 ± 2
carboxy,19 ± 2,+3 ± 2
4-pyridyl,19 ± 4,+4 ± 4
propargyl,19 ± 2,+4 ± 2
4-methoxyphenyl,19 ± 2,+4 ± 2
2-furyl,19 ± 2,+5 ± 2
4-fluorophenyl,19 ± 4,+1 ± 4
2-thienyl,19 ± 3,+1 ± 3
ethyl,20 ± 1,+2 ± 1
methylthio,20 ± 2,+7 ± 2
methyl,20 ± 1,+3 ± 1
methoxymethyl,20 ± 2,+2 ± 2
carboxymethyl,20 ± 2,+7 ± 2
allyl,20 ± 2,+2 ± 2
bromo,21 ± 2,+4 ± 2
amino,21 ± 2,+6 ± 2
cyanomethyl,22 ± 3,+6 ± 3
methylsulfinyl,22 ± 3,+7 ± 3
aminomethyl,23 ± 2,+6 ± 2
phenoxy,31 ± 2,+3 ± 2